Calculated reactions, lowest barriers found (electronic energies, gas phase; reactants and products apart; closed-shell steps only; from a machine-learned potential, ±0.7 kcal/mol)

C[BH-](C)[S+]1CC1C(C)(C)C

| product | reaction energy (kcal/mol) | barrier (kcal/mol) |
|---|---|---|
| CB(C)SCCC(C)(C)C | -35.4 | 42.2 |
| CB(C)SC(C)C(C)(C)C | -37.7 | 44.2 |

CC(O)C(=O)SCBr

| product | reaction energy (kcal/mol) | barrier (kcal/mol) |
|---|---|---|
| [CH2-][S+](Br)C(=O)C(C)O | 27.7 | 48.9 |
| CC=O.SCBr.[C-]#[O+] | 25.8 | 54.2 |
| C[C@@H]1O[C@]1(O)SCBr | 26.6 | 55.9 |
| CC(O)C(=S)OCBr | 11.5 | 63.8 |
| C=CC(=O)SCBr.O | 14.5 | 72.5 |
| C/C(O)=C(\O)SCBr | 13.2 | 75.6 |

CC(F)(C#N)COCCN

| product | reaction energy (kcal/mol) | barrier (kcal/mol) |
|---|---|---|
| C=C(C#N)COCCN.F | 11.1 | 65.1 |
| CC(F)(C#N)CO[CH-]C[NH3+] | 61.8 | 66.6 |
| C=CN.CC(F)(C#N)CO | 10.5 | 72.7 |
| C=N.[CH2-][OH+]CC(C)(F)C#N | 111.1 | 99.7 |

C/C=C(\O)NC.NC1(S)C=N1

| product | reaction energy (kcal/mol) | barrier (kcal/mol) |
|---|---|---|
| CCC(=O)NC.[NH3+]C1([S-])C=N1 | -2.6 | 0.7 |
| C=C[C@@](O)(NC)[C@H]1N[C@]1(N)S | -28.0 | 31.8 |
| C=C[C@@](O)(NC)N1C[C@]1(N)S | -28.0 | 34.9 |